FCCS with 6 partners: lowest computed barriers found (gas phase, no zero-point energy; relative to the pair in contact; products in contact; ±0.4 kcal/mol)

| partner | products | barrier (kcal/mol) | reaction energy (kcal/mol) |
|---|---|---|---|
| methanethiolate | CS.FCC[S-] | 0.7 | -0.1 |
| nitrite | FCC[S-].O=NO | 1.8 | 0.5 |
| cyanide | C#N.FCC[S-] | 1.9 | -3.3 |
| tert-butyl cation | C1C[SH+]1.CC(C)(C)F | 4.0 | -10.4 |
| methaniminium | C1C[SH+]1.C=N.F | 19.2 | 12.6 |
| chloride | F.[S-]CCCl | 30.0 | -0.6 |